Dissociation: 4 computed examples (gas phase, electronic energies; products in contact; machine-learned potential)

(barrier, reaction energy; kcal/mol)
CN1CNCC(C)(Br)N1 | CC1=[NH+]N(C)CNC1.[Br-] | 15.8 ± 0.7 | 0.6 ± 0.8
CC1(NCBr)CN(C[SiH3])C1 | C=[NH+]C1(C)CN(C[SiH3])C1.[Br-] | 22.2 ± 0.7 | 9.7 ± 0.7
COO/C(Cl)=C\S | C[O-].O=C(Cl)C=[SH+] | 3.5 ± 0.5 | -5.7 ± 2.1
C=C1C[C@H](C#N)S[C@@](C)(Br)N1 | C=C1CC(C#N)SC(C)=[NH+]1.[Br-] | 14.2 ± 0.8 | 1.8 ± 0.8